Calculated barriers (gas phase, no zero-point energy; relative to separate molecules; closed-shell steps only)

**CC#CSCN.O=NSCO**
* C/C(SCO)=C(/N=O)SCN, activation energy 29.3 ± 0.8 kcal/mol
* CC#CSCNN=O.OCS, activation energy 42.1 ± 0.8 kcal/mol

**C=CC(C)(/C=C(/Br)NN)OC**
* C=C/C(C)=C/C(Br)=N/N.CO, activation energy 35.4 ± 0.8 kcal/mol  (loss of methanol)
* Br.C=CC(C)(C=C=NN)OC, activation energy 36.7 ± 0.8 kcal/mol  (loss of hydrogen bromide)

**C=CSCCCNCN**
* NCN1CCCSCC1, activation energy 54.5 ± 0.6 kcal/mol
* C=CSCCCN=C.N, activation energy 57.9 ± 0.6 kcal/mol  (loss of ammonia)
* C=CSCCCN.C=N, activation energy 58.1 ± 0.6 kcal/mol
* C[C@@H]1SCC[C@H]1NCN, activation energy 90.0 ± 0.7 kcal/mol

**CC1OCPO1.CCCC(=S)S**
* CCCC1(S)S[PH]12COC(C)O2, activation energy 5.5 ± 0.8 kcal/mol  ([2+1] cycloaddition)

**C=C(C)/C(F)=C(\C)CC**
* C=C(CC)C(F)=C(C)C, activation energy 38.5 ± 0.7 kcal/mol  ([1,5] hydrogen shift)
* CCC1(C)CC(C)=C1F, activation energy 43.9 ± 0.6 kcal/mol  (ring closure (ring of 4))
* C/C=C(/C)C(F)=C(C)C, activation energy 71.1 ± 0.6 kcal/mol  ([1,5] hydrogen shift)
* CC(C)=C(F)C1(C)CC1, activation energy 76.2 ± 0.7 kcal/mol
* C.C=C=C(F)C(=C)CC, activation energy 98.4 ± 0.6 kcal/mol  (loss of methane)

**C=N[C@@H](C)C(=C)[C@H]1C[C@@H]1C**
* C=NC(C)/C(C)=C/C(=C)C, activation energy 62.6 ± 2.1 kcal/mol
* C[C@@H]1NCC/C1=C1\C[C@@H]1C, activation energy 66.9 ± 2.1 kcal/mol
* C[C@@H]1NCC/C1=C1/C[C@@H]1C, activation energy 68.5 ± 2.1 kcal/mol
* C=NC(C)C(=C)C=C(C)C, activation energy 69.9 ± 2.1 kcal/mol
* CC1=NCC[C@@H]1[C@H]1C[C@@H]1C, activation energy 70.4 ± 0.7 kcal/mol

**CP(C)/C=C/[N+](=O)[O-]**
* CP(C)C1C=[N+]([O-])O1, activation energy 45.2 ± 0.6 kcal/mol  (ring closure (ring of 4))
* CP1(C)=CC1[N+](=O)[O-], activation energy 52.3 ± 0.6 kcal/mol  (ring closure (ring of 3))
* C#CP(C)C.O=NO, activation energy 55.6 ± 0.6 kcal/mol
* CP(C)/C=C/ON=O, activation energy 59.0 ± 0.6 kcal/mol  ([1,2] shift of a group)
* CP1CC1/C=[N+](/[O-])O, activation energy 62.0 ± 0.6 kcal/mol
* CP(C)C=C=[N+]([O-])O, activation energy 65.8 ± 0.6 kcal/mol  ([1,3] hydrogen shift)
* CP1CC1/C=[N+](\[O-])O, activation energy 89.8 ± 2.1 kcal/mol
* C#C.CP(C)ON=O, activation energy 101.1 ± 0.6 kcal/mol  (loss of acetylene)

**NC#CN=C=O.N[C@@H](F)[C@@H]1NO1**
* N[C@@H](F)[C@H]1ON1/C([O-])=N/C=C=[NH2+], activation energy 32.0 ± 0.9 kcal/mol  (addition)
* NC#C/N=C(\O)N[C@@H](F)[C@@H]1NO1, activation energy 38.6 ± 0.9 kcal/mol  (addition)
* N[C][C@@H](N=C=O)N[C@@H](F)[C@@H]1NO1, activation energy 53.0 ± 0.9 kcal/mol  (addition)
* N[C@](F)(/C([O-])=N/C=C=[NH2+])[C@@H]1NO1, activation energy 63.2 ± 0.8 kcal/mol  (addition)

**CCC/N=C/C(=O)CO**
* CCCNC1OCC1=O, activation energy 45.0 ± 0.6 kcal/mol
* C=C.C=NCC(=O)CO, activation energy 57.6 ± 0.7 kcal/mol  (loss of ethylene)
* CCCN=C=C(O)CO, activation energy 70.8 ± 0.6 kcal/mol  ([1,3] hydrogen shift)
* CC/C=N/C=C(/O)CO, activation energy 92.8 ± 0.6 kcal/mol  ([1,5] hydrogen shift)
* CC/C=N\C=C(\O)CO, activation energy 93.7 ± 0.6 kcal/mol  ([1,5] hydrogen shift)

**C/C=C(/C(C)C)C(C)C=C=O**
* C=C[C@@]1(C(C)C)[C@H](C)[C@H]1C=O, activation energy 49.2 ± 0.4 kcal/mol
* C=C[C@]1(C(C)C)[C@H](C)[C@@H]1C=O, activation energy 51.9 ± 0.5 kcal/mol

**CBCSC(S)C#N**
* C=S.CBN=C=CS, activation energy 27.2 ± 0.6 kcal/mol
* CBCS.N#CC=S, activation energy 39.3 ± 0.6 kcal/mol
* CBC=S.N=C=CS, activation energy 47.9 ± 0.6 kcal/mol
* CBCSC1SC1=N, activation energy 67.6 ± 0.6 kcal/mol
* CB(C)SC(S)C#N, activation energy 75.8 ± 0.6 kcal/mol

**N=C(CO)CO.OC(Cl)=C=S**
* NC(CO)(CO)C(=S)C(=O)Cl, activation energy 7.7 ± 0.8 kcal/mol  (addition)
* NC1(CO)CO/C(=C(\O)Cl)S1, activation energy 15.0 ± 0.8 kcal/mol
* N=C(CO)C(O)S/C=C(\O)Cl, activation energy 20.4 ± 2.1 kcal/mol  (addition)
* OCC1(CO)NC(O)(Cl)C1=S, activation energy 22.1 ± 2.1 kcal/mol  ([2+2] cycloaddition)